[R]C=CC(=O)OC with methylamine (addition): calculated barriers against R (gas phase, electronic energies; relative to separate molecules; lowest routes found; from a machine-learned potential, ±0.7 kcal/mol)

R = aminomethyl: CN.COC(=O)/C=C/CN → CNC(CCN)C(=O)OC

| R | barrier relative to R = H (kcal/mol) | reaction energy (kcal/mol) |
|---|---|---|
| aminomethyl | -0.3 | -17.6 |
| H | 0.0 | -20.6 |
| hydroxymethyl | +2.0 | -20.4 |
| methylthio | +4.1 | -14.3 |
| mercapto | +5.0 | -15.3 |
(R = H: 47.0 kcal/mol)